Addition, calculated (gas phase, electronic energies; relative to separate molecules; closed-shell steps only; ±4 kJ/mol)

barrier, reaction energy in kJ/mol
C/C=C/C(C)F.CSC1(S)NS1 | CS[C@@]1(S[C@@H](C)C[C@H](C)F)NS1 | 183 | -114
CC#CC=C=N.C[C@@H]1C(=S)[C@H]1Cl | CC#C[C@@H](C=N)SC1=C(C)[C@@H]1Cl | 179 | -100
C=C(N)C=O.CSCC#N | CSCC(=N)CC(N)=C=O | 206 | 25
C=C(C=S)SC.COCCNN | COC(CNN)C/C(=C\S)SC | 200 | -91
BNC(=O)OC.CC(=S)/C=N\Cl | BN(C(=O)OC)C(NCl)C(C)=S | 223 | -41
C=CP1CC1O.S=C(Br)C1CP1 | C[C@@H](P1C[C@@H]1C(=S)Br)P1C[C@@H]1O | 160 | -118